[R]CCCl with cyclopentadiene (addition): computed barriers for 5 substituents R (gas phase, no zero-point energy; relative to separate molecules; closed-shell steps only; lowest routes found; machine-learned potential)

R = silyl: C1=CCC=C1.[SiH3]CCCl → [SiH3][C@H](CCl)[C@@H]1C=CCC1

R,barrier / kJ/mol,reaction energy / kJ/mol
silyl,228 ± 9,-73 ± 3
H,236 ± 2,-78 ± 2
dihydroxyboryl,204 ± 9,-72 ± 3
oxiranyl,222 ± 9,-83 ± 3
4-pyridyl,196 ± 9,-77 ± 4